Computed reactions and their energies (gas phase, electronic energies; products apart; from a machine-learned potential, ±0.5 kcal/mol)

{
 "reactant": "COC(S)P(C)O",
 "reactions_kcal_mol": [
  {
   "product": "COC1S[PH]1(C)O",
   "reaction_energy": 13
  },
  {
   "product": "CO.CP(O)C=S",
   "reaction_energy": 15,
   "type": "loss of methanol"
  },
  {
   "product": "C=PC(S)OC.O",
   "reaction_energy": 39,
   "type": "loss of water"
  },
  {
   "product": "CO/C(S)=P\\C.O",
   "reaction_energy": 33,
   "type": "loss of water"
  },
  {
   "product": "COC(=S)P(C)O.[H][H]",
   "reaction_energy": 20,
   "type": "loss of hydrogen"
  },
  {
   "product": "COC=S.CPO",
   "reaction_energy": 16
  }
 ]
}
{
 "reactant": "C=C(N)C1(C)C=NCC1",
 "reactions_kcal_mol": [
  {
   "product": "C[C@]1(N)[C@@H]2N=CC[C@@]21C",
   "reaction_energy": 8
  },
  {
   "product": "C[C@]12CCN[C@H]1CC2=N",
   "reaction_energy": 6
  },
  {
   "product": "CC(=N)C1(C)C=NCC1",
   "reaction_energy": -4,
   "type": "[1,3] hydrogen shift"
  },
  {
   "product": "C.C=C(N)C1=CN=CC1",
   "reaction_energy": 13,
   "type": "loss of methane"
  },
  {
   "product": "[CH-]=C([NH3+])C1(C)C=NCC1",
   "reaction_energy": 70,
   "type": "[1,3] hydrogen shift"
  }
 ]
}